Loss of hydrogen sulfide: 12 computed examples (gas phase, electronic energies; products apart; closed-shell steps only; ±0.6 kcal/mol)

reaction energy, barrier in kcal/mol
- CC1=C(CS)OCO1 → C=C1OCOC1=C.S: 17, 49
- CS[C@@H](C)[C@](C)(O)S → CS/C(C)=C(\C)O.S: 18, 57
- F[C@@H]1C[C@@]2(S)C[C@H]2O1 → F[C@@H]1CC2=C[C@H]2O1.S: 59, 95
- CC(C)(S)/N=C/CN → CC(C)=N/C=C\N.S: 11, 62
- C[SiH2][C@@H]1C=N[C@@]1(C)S → C[SiH2]C1=CN=C1C.S: 49, 65
- CC/C(S)=C(\C)CC(C)C → CC=C=C(C)CC(C)C.S: 32, 82
- NCC(O)(CC[SiH3])ONS → NCC1(O)CC[SiH2]NO1.S: -22, 49
- C=C(C)C(=O)C(O)(S)Cl → C=C(C)C(=O)C(=O)Cl.S: 7, 50
- OCOCSS → C1OCSO1.S: 29, 69
- CN(N)CCC(C)(C)S → C=C(C)CCN(C)N.S: 21, 66
- C/C=C1\C=NCOC1(O)S → C/C=C1\C=NCOC1=O.S: -3, 31
- CC1=CSCC(S)C1 → CC1=CSCC=C1.S: 19, 67